Loss of hydrogen chloride, calculated (gas phase, no zero-point energy; products apart; closed-shell steps only; ±0.6 kcal/mol)

barrier, reaction energy in kcal/mol
OCC(O)(S)Cl | Cl.O=C(S)CO | 20 | 0
O[C@@H]1CCCN2[C@H](O)[C@@]12Cl | Cl.O=CC1=NCCCC1O | 31 | -9
C=C(C)/C(=C(/N)Cl)C(C)(C)O | C=C(C)C(=C=N)C(C)(C)O.Cl | 40 | +20
C=C(Cl)N[SiH](C)CC | C=C=N[SiH](C)CC.Cl | 42 | +19
O[C@@]1(Cl)CCSC[C@@H]1Cl | Cl.OC1=CCSCC1Cl | 46 | +22
C=C=C(CCl)C(C)(C)S | C#CC(=C)C(C)(C)S.Cl | 51 | +17
C[C@@H](CO)C[C@@H](C)Cl | C=CCC(C)CO.Cl | 59 | +23
C[C@@H]1[C@@H](S)C[C@@H]1Cl | C[C@H]1C=C[C@@H]1S.Cl | 61 | +23